[3,3] sigmatropic shift: 6 computed examples (gas phase, electronic energies)

(barrier, reaction energy; eV)
- C=NC(F)C(C)(C)N=C → CC(C)=NCC/N=C\F: 1.28 ± 0.03, -0.33 ± 0.03
- C=COC(C=C)O/C=N/O → C=CO/C=C/CN(O)C=O: 1.41 ± 0.03, -0.43 ± 0.03
- CCC(C)(SN=S)/C(N)=N/O → CC/C(C)=C(\N)N(O)SN=S: 1.35 ± 0.09, 1.11 ± 0.09
- C=NC(C)CC=N → C=CNC/N=C/C: 1.64 ± 0.02, 0.09 ± 0.02
- C=NC(C)CC=N → C=CNC/N=C\C: 1.73 ± 0.02, 0.24 ± 0.02
- CC(=N)OC=C=C(F)Cl → C#CC(F)(Cl)NC(C)=O: 1.77 ± 0.03, -0.70 ± 0.03